Isomers, calculated energies in kJ/mol (gas phase, electronic energies; best shapes found; from a machine-learned potential)

CNOC(CN)C(=N)C(=O)S < CNO[C@@H]1CNN[C@@H]1C(=O)S < CNO[C@@H]1CNN[C@@H]1C(O)=S
0, 67 ± 3, 78 ± 3

---

C[C@@H](O)[C@@H](O)C(N)=O < C[C@@H](O)[C@@H](O)C(=N)O < C[C@H]1O[C@](N)(O)[C@@H]1O
0, 60 ± 2, 108 ± 2

---

CC(=S)C1CCS1 < CC(=S)C1CSC1 < C=CC(C)(S)C=S < C[C@]1(S)[C@@H]2CS[C@@H]21
0, 5 ± 2, 32 ± 2, 63 ± 2

---

CC#CC(=O)/C=C(/[O-])O < CC#CC(=O)CC(=O)[O-] < CC1=C=C([O-])CC(=O)O1 < C/[C-]=C1\OC(=O)CC1=O < C=C([O-])OC(=O)C#CC
0, 45 ± 2, 75 ± 2, 121 ± 2, 127 ± 2